Dissociation: 6 computed examples (gas phase, electronic energies; products in contact; closed-shell steps only)

(barrier, reaction energy; kcal/mol)
CC1CN1OON>>CC1CN1[O-].[NH2+]=O  6.8 ± 0.5  -10.0 ± 0.5
CC(=O)C([O-])N(C)C>>CN(C)C=O.C[C-]=O  25.7 ± 0.6  20.4 ± 0.6
C[Si](C)(C)CC(=O)C(N)[O-]>>C[Si](C)(C)C[C-]=O.NC=O  29.1 ± 0.7  16.7 ± 0.7
CCNN(C)S>>CC/[NH+]=N\C.[SH-]  38.8 ± 2.0  26.0 ± 0.4
CNNN(O)C=O>>C[NH+]=N.[O-]/C=N/O  40.2 ± 2.1  26.9 ± 2.1
O=C(CO)C([O-])c1cccs1>>O=Cc1cccs1.O=[C-]CO  48.9 ± 2.2  45.5 ± 2.1